O/C=C\S with 13 partners: lowest computed barriers found (gas phase, no zero-point energy; reactants and products apart; closed-shell steps only; machine-learned potential, ±0.6 kcal/mol)

nitrone: CN1C[C@H](S)[C@H](O)O1, barrier 16 kcal/mol, ΔE -31 kcal/mol
cyclopentadiene: O[C@H](C=S)[C@@H]1C=CCC1, barrier 16 kcal/mol, ΔE -18 kcal/mol
methyl vinyl ether: CO[C@H](C)[C@H](O)C=S, barrier 17 kcal/mol, ΔE -21 kcal/mol
isoprene: C=C(C)[C@H](C)[C@H](O)C=S, barrier 17 kcal/mol, ΔE -18 kcal/mol
1,3-butadiene: C=CCCC(O)C=S, barrier 25 kcal/mol, ΔE -18 kcal/mol
formic acid: O=COC(O)CS, barrier 25 kcal/mol, ΔE -17 kcal/mol
furan: O[C@H]1[C@@H](S)[C@H]2C=C[C@@H]1O2, barrier 28 kcal/mol, ΔE -8 kcal/mol
imidazole: O=C[C@H](S)[C@H]1CNC=N1, barrier 33 kcal/mol, ΔE -8 kcal/mol
phenol: O[C@H](C=S)[C@]1(O)C=CC=CC1, barrier 35 kcal/mol, ΔE +11 kcal/mol
aniline: N[C@@]12C=C[C@@H](C=C1)[C@H](S)[C@@H]2O, barrier 38 kcal/mol, ΔE +8 kcal/mol
hydroxylamine: ONC(O)CS, barrier 42 kcal/mol, ΔE -21 kcal/mol
silane: [H][H].[SiH3]O/C=C\S, barrier 44 kcal/mol, ΔE -13 kcal/mol
methylamine: NCC(O)CS, barrier 87 kcal/mol, ΔE -23 kcal/mol